Calculated reactions and barriers (gas phase, electronic energies; products apart, ions in contact; machine-learned potential)

N[CH2:1][C:2]1([Br:3])COCS1>>N/[CH:1]=[C:2]1\COCS1.[BrH:3]
broken C1–H4, C2–Br3; formed Br3–H4
Ea = 158 ± 2 kJ/mol, energy change 71 ± 2 kJ/mol

NC[C:1]1([Br:2])CO[CH2:3][S:4]1>>NC[C:1](CO[CH2:3][Br:2])=[S:4]
broken C1–Br2, C3–S4; formed Br2–C3
Ea = 204 ± 3 kJ/mol, energy change 56 ± 2 kJ/mol

NC[C:1]1([Br:2])SCO[CH2:3]1>>NC[C@H:1]1SCO[C@H:3]1[Br:2]
broken C1–Br2, C3–H4; formed C1–H4, Br2–C3
Ea = 241 ± 3 kJ/mol, energy change -8 ± 2 kJ/mol

NC[C:1]1(Br)[CH2:2]OC[S:3]1>>NC/[C:1](Br)=[CH:2]/OC[SH:3]
broken C1–S3, C2–H4; formed S3–H4
Ea = 320 ± 9 kJ/mol, energy change 80 ± 2 kJ/mol

N[CH2:1][C:2]1([Br:3])COC[S:4]1>>N/[CH:1]=[C:2]1\COC[SH+:4]1.[Br-:3]
broken C1–H5, C2–Br3; formed S4–H5
Ea = 339 ± 2 kJ/mol, energy change 146 ± 2 kJ/mol

CCC(C)(C)[CH:3]([N:2](C)C=[CH2:1])[NH2:4]>>C/[N:2]=C\[CH3:1].CCC(C)(C)[CH:3]=[NH:4]
broken N2–C3, N4–H5; formed C1–H5
Ea = 198 ± 3 kJ/mol, energy change 54 ± 3 kJ/mol

C=C=[C:1]=C=[N:2][CH2:3][CH3:4]>>C=C=[CH:1]C#[N:2].[CH2:3]=[CH2:4]
broken N2–C3, C4–H5; formed C1–H5
Ea = 158 ± 2 kJ/mol, energy change -28 ± 2 kJ/mol

C[CH2:4]N=[C:3]=C=[C:2]=[CH2:1]>>C/[CH:4]=N\[C:3]1=C=[C:2]1[CH3:1]
broken C4–H5; formed C1–H5, C2–C3
Ea = 266 ± 2 kJ/mol, energy change 74 ± 2 kJ/mol

C=[C:1]=C=C=[N:2]C[CH3:3]>>C=[CH:1]C#C[N:2]1C[CH2:3]1
broken C3–H4; formed C1–H4, N2–C3
Ea = 325 ± 9 kJ/mol, energy change 42 ± 2 kJ/mol

CC(C)(C)[S:1][S:2][CH:3]=[NH:4]>>CC(C)(C)[SH:1]=[S:2].[CH:3]#[N:4]
broken S2–C3, N4–H5; formed S1–H5
Ea = 138 ± 2 kJ/mol, energy change 135 ± 2 kJ/mol

C[C:1](C)(C)[S:2]SC=[NH:3]>>C[C:1](C)(C)[NH:3]C=S=[S:2]
broken C1–S2; formed C1–N3
Ea = 233 ± 9 kJ/mol, energy change 2 ± 2 kJ/mol

C[C:2](C)([CH3:1])[S:3]SC=N>>C[C:2](C)=[CH2:1].N=CS[SH:3]
broken C1–H4, C2–S3; formed S3–H4
Ea = 240 ± 2 kJ/mol, energy change 114 ± 2 kJ/mol

CC(C)(C)S[S:1][CH:2]=[NH:3]>>CC(C)(C)S[SH:1].[CH:2]#[N:3]
broken S1–C2, N3–H4; formed S1–H4
Ea = 241 ± 2 kJ/mol, energy change 56 ± 2 kJ/mol